Calculated reactions, lowest barriers found (gas phase, electronic energies; products apart; ±2 kJ/mol)

From CSC/N=C/CO

| product | barrier (kJ/mol) | reaction energy (kJ/mol) |
|---|---|---|
| C=NCCO.C=S | 202 | 125 |
| C=NCSC.C=O | 449 | 105 |